Addition, calculated (electronic energies, gas phase; relative to separate molecules; closed-shell steps only; machine-learned potential)

(barrier, reaction energy; kcal/mol)
- CCONC#N.CN(C#N)C#N → CCON=C=NC(=N)N(C)C#N: 24.6 ± 0.8, -16.2 ± 0.8
- C=P.O=C(F)CS → CPO/C(F)=C\S: 26.6 ± 0.5, -13.0 ± 0.5
- CN.O=C(F)CCCO → CNC(O)(F)CCCO: 29.6 ± 0.6, -6.7 ± 0.6
- C=CC(=C)OC.O=C(F)Cc1ccc(F)cc1 → C=CC(C)(OC)O/C(F)=C/c1ccc(F)cc1: 34.9 ± 1.2, 7.7 ± 1.2
- C=COC.NCC(=O)F → COC(C)O/C(F)=C\N: 39.6 ± 0.6, 3.0 ± 0.6
- C=CO.COCCC(=O)F → C=COC(O)(F)CCOC: 43.9 ± 0.7, -3.3 ± 0.7
- C=P.O=C(O)CCC(=O)F → C=POC(F)CCC(=O)O: 48.0 ± 0.7, -15.2 ± 0.7
- O=C(F)Cc1ccc(Cl)cc1.c1ccoc1 → O=C(F)[C@@H](c1ccc(Cl)cc1)[C@@H]1C=CCO1: 53.0 ± 2.3, -4.9 ± 1.1
- C1=CCC=C1.CCC(=O)F → O=C(F)CCC1C=CCC1: 57.4 ± 0.7, -17.9 ± 0.7
- C=CO.COCCC(=O)F → CO[C@@H](CC(=O)F)[C@@H](C)O: 87.4 ± 0.7, -24.7 ± 0.7